Computed reactions and barriers (gas phase, no zero-point energy; reactants and products apart; closed-shell steps only)

O=CC(=C=S)C1=[C:2]([CH3:1])[CH2:3]1>>O=CC(=C=S)C([CH:2]=[CH2:1])=[CH2:3]
broken C1–H4, C2–C3; formed C2–H4
ΔE -25.4 ± 0.6 kcal/mol, activation energy 69.7 ± 0.6 kcal/mol

CC[CH:1](C=N)/[CH:2]=C(\C)N=O>>CC/[C:1](=C/[NH-])[CH2:2]C(C)=[N+]=O
broken C1–H3; formed C2–H3
ΔE 23.1 ± 2.1 kcal/mol, activation energy 58.2 ± 2.1 kcal/mol

CC[CH:1](C=[NH:2])/C=C(\C)N=O>>CC[C:1](/C=C(\C)N=O)=C\[NH2:2]
broken C1–H3; formed N2–H3
ΔE -6.2 ± 0.7 kcal/mol, activation energy 61.6 ± 0.7 kcal/mol

CCC([CH:1]=[NH:2])/[CH:3]=C(/N=O)[CH3:4]>>CC[C@@H]1[CH2:1][NH:2][C@H:3]1C(N=O)=[CH2:4]
broken C4–H5; formed C1–H5, N2–C3
ΔE 15.1 ± 0.7 kcal/mol, activation energy 63.2 ± 0.8 kcal/mol

C/C=C\[CH:1]=[C:2]=O.NCOC(=[CH2:3])[SH:4]>>C/C=C\[CH2:1][C:2](=O)[CH2:3]C(OCN)=[S:4]
broken S4–H5; formed C1–H5, C2–C3
ΔE -39.1 ± 0.8 kcal/mol, activation energy 23.3 ± 0.8 kcal/mol

C/C=C\C=[C:1]=[O:2].C=C(S)OC[NH2:3]>>C=C(S)OC[NH:3]/[C:1](=C/C=C\C)[OH:2]
broken N3–H4; formed C1–N3, O2–H4
ΔE -14.0 ± 0.8 kcal/mol, activation energy 26.8 ± 0.8 kcal/mol

C/[CH:1]=C\C=[C:2]=O.C=C(OCN)[SH:3]>>C=C(OCN)[S:3][CH:1](C)/C=C\[CH:2]=O
broken S3–H4; formed C1–S3, C2–H4
ΔE -20.9 ± 0.8 kcal/mol, activation energy 37.0 ± 0.8 kcal/mol

CN1C[CH2:1][C:2]1(Br)[Br:3]>>CN1C[CH:1]=[C:2]1Br.[BrH:3]
broken C1–H4, C2–Br3; formed Br3–H4
ΔE 28.3 ± 0.5 kcal/mol, activation energy 28.6 ± 0.5 kcal/mol

C[N:1]1[CH2:2]C[C:3]1(Br)[Br:4]>>C/[N:1]=[C:3](\Br)C[CH2:2][Br:4]
broken N1–C2, C3–Br4; formed C2–Br4
ΔE -15.7 ± 0.5 kcal/mol, activation energy 53.4 ± 0.5 kcal/mol

C[N:1]1[CH2:2][CH2:3][C:4]1(Br)Br>>C[N:1]=[C:4](Br)Br.[CH2:2]=[CH2:3]
broken N1–C2, C3–C4
ΔE 18.4 ± 0.5 kcal/mol, activation energy 64.8 ± 2.1 kcal/mol

Br[C:3]1([Br:4])CC[N:2]1[CH3:1]>>Br[C:3]1=[N:2]CC1.[CH3:1][Br:4]
broken C1–N2, C3–Br4; formed C1–Br4
ΔE 17.4 ± 0.5 kcal/mol, activation energy 73.8 ± 0.6 kcal/mol